Isomers by computed energy, kJ/mol (gas phase, electronic energies; best shapes found; from a machine-learned potential)

isomer,energy
CCC(C)(CC(=O)Br)SC,0
CCC(C)(/C=C(\O)Br)SC,74 ± 3
CCC(C)(/C=C(/O)Br)SC,93 ± 3

---

isomer,energy
C=C(C)CC(=S)SC,0
CS[C@]12C[C@@]1(C)CS2,73 ± 2
CSC1=CC1(C)CS,166 ± 2
C/[S+]=C1\CC1(C)C[S-],263 ± 9